Loss of water, calculated (electronic energies, gas phase; products apart; closed-shell steps only)

(barrier, reaction energy; eV)
- C=C[C@H]1OC=CC[C@@H]1O → C=CC1C=CC=CO1.O: 3.18 ± 0.02, 0.58 ± 0.02
- N[SiH2]NC1=NC1O → N[SiH2]/N=C1C=N/1.O: 2.89 ± 0.02, 1.33 ± 0.02
- CC[C@H](F)[C@H](S)[C@@](C)(N)O → CC[C@H](F)[C@H](S)C(C)=N.O: 2.32 ± 0.03, 0.42 ± 0.03
- C[C@H](CO)[C@H](O)/C=C/N → C/C(=C/C=C/N)CO.O: 2.90 ± 0.03, 0.45 ± 0.03
- CO/C(N)=C(\O)CO → C=C(O)C(=N)OC.O: 1.56 ± 0.02, -0.33 ± 0.02
- C=C(ON)N(C)CCO → C=CN(C)C(=C)ON.O: 3.17 ± 0.03, 0.41 ± 0.03
- CC(=S)CC(O)CCl → CC(=S)/C=C/CCl.O: 2.80 ± 0.02, 0.50 ± 0.02
- C[C@]1(O)CCO[C@H]1Cl → CC1=CCOC1Cl.O: 3.21 ± 0.02, 0.60 ± 0.02
- O=C1NCCNC1O → O.O=C1C=NCCN1: 2.47 ± 0.02, 0.50 ± 0.02
- C=CC(C)(O)C(=C)C#N → C=CC(=C)C(=C)C#N.O: 3.14 ± 0.03, 0.53 ± 0.03
- C[C@](CN)(CO)O[C@H](F)CO → C=C(F)OC(C)(CN)CO.O: 3.61 ± 0.03, 0.70 ± 0.03
- CC1(O)C=C(O)C1 → CC1=CC(O)=C1.O: 3.16 ± 0.01, 2.15 ± 0.01
- CCCCN(O)[SiH3] → CCCCN=[SiH2].O: 2.86 ± 0.02, -0.18 ± 0.02
- CC(N)(O)C#COCO → CC(=N)C#COCO.O: 2.38 ± 0.03, 0.34 ± 0.03